Calculated reaction energies (electronic energies, gas phase; ±2 kcal/mol)

{
 "reactant": "C/N=C1/C=C([O-])[S+]=N1",
 "reactions_kcal_mol": [
  {
   "product": "CN1C2=NSC(=O)C21",
   "reaction_energy": 16.0,
   "type": "ring closure (ring of 3)"
  },
  {
   "product": "C=Nc1cc(=O)s[nH]1",
   "reaction_energy": -40.9,
   "type": "[1,4] hydrogen shift"
  },
  {
   "product": "C[N-]C1=C=C(O)[S+]=N1",
   "reaction_energy": 39.4,
   "type": "[1,3] hydrogen shift"
  }
 ]
}